Computed reactions, easiest found (electronic energies, gas phase; products apart; closed-shell steps only; from a machine-learned potential)

Start: ClCOCC1CC1

| product | barrier (kcal/mol) | reaction energy (kcal/mol) |
|---|---|---|
| C=O.ClCC1CC1 | 62.7 ± 0.5 | +12.5 ± 0.5 |
| C=CCCOCCl | 69.5 ± 0.5 | -4.9 ± 0.5 |
| C/C=C/COCCl | 70.9 ± 2.1 | -6.7 ± 0.5 |
| C=C(C)COCCl | 71.1 ± 2.1 | -8.4 ± 0.5 |
| C=CCC.O=CCl | 71.2 ± 0.5 | -4.5 ± 0.5 |
| CC/C=C/OCCl | 74.3 ± 2.1 | -6.7 ± 0.5 |
| CC1CC1.O=CCl | 77.6 ± 0.5 | +1.2 ± 0.5 |